Lowest calculated barriers found (gas phase, no zero-point energy; products apart; closed-shell steps only; machine-learned potential)

reaction, barrier, reaction energy (kcal/mol)
C[C@H](N(C)O)[C@@](C)(N)CNN>>C=N[C@@H](C)[C@@](C)(N)CNN.O  63.0 ± 0.8  -21.3 ± 0.8
C[C@H](N(C)O)[C@@](C)(N)CNN>>C[C@H](N(C)O)[C@@](C)(N)C=N.N  80.1 ± 0.8  -10.1 ± 0.8
C[C@H](N(C)O)[C@@](C)(N)CNN>>CCC(C)(N)CNN.CN=O  110.3 ± 0.8  25.8 ± 0.8
C/C=C(\N)CC(C)CO>>CC[C@]1(N)C[C@H](C)CO1  50.7 ± 0.6  -10.9 ± 0.7
C/C=C(\N)CC(C)CO>>C=C(C)C/C(N)=C/C.O  74.9 ± 0.6  10.2 ± 0.6
C/C=C(\N)CC(C)CO>>C[C@H]1CO[C@H](C)[C@@H](N)C1  79.5 ± 0.6  -9.1 ± 0.6
C/C=C(\N)CC(C)CO>>C/C=C(\[NH3+])[CH-]C(C)CO  80.5 ± 0.6  65.7 ± 0.6
C/C=C(\N)CC(C)CO>>C/C=C(\N)CCC.C=O  95.3 ± 0.6  21.5 ± 0.6
C#C/C(=C(\C)ON)C([SiH3])CC>>C/C=C\[SiH3].C=C=C=C(C)ON  62.5 ± 0.8  32.2 ± 0.8
C#C/C(=C(\C)ON)C([SiH3])CC>>CC[C@H]1[SiH2]C=C=C1[C@@H](C)ON  71.4 ± 0.8  14.6 ± 0.8
C#C/C(=C(\C)ON)C([SiH3])CC>>CC[C@H]1[SiH2]C=C=C1[C@H](C)ON  76.0 ± 0.8  15.1 ± 0.8
C=C[C@]1(C)B(C)[C@H]2C[C@H]2C1=C>>C=C=C(C)C(=C)[C@@H]1C[C@@H]1BC  42.0 ± 0.8  30.0 ± 0.8
C=C[C@]1(C)B(C)[C@H]2C[C@H]2C1=C>>C=CC1(C)B(C)C(=C)CC1=C  60.4 ± 2.2  -4.4 ± 0.8
C=C[C@]1(C)B(C)[C@H]2C[C@H]2C1=C>>C#C[C@@H]1C[C@@H]1B(C)/C(C)=C/C  67.2 ± 0.8  25.6 ± 0.8
C=C[C@]1(C)B(C)[C@H]2C[C@H]2C1=C>>C=C[C@]12C[C@@]1(C)[C@@H]1C[C@@H]1B2C  75.7 ± 2.1  -2.5 ± 0.8
C=C[C@]1(C)B(C)[C@H]2C[C@H]2C1=C>>C=CC1(C)B(C)C=CCC1=C  87.3 ± 0.8  -10.4 ± 0.8
C[C@H](C(F)=S)[C@H]1N=C1Cl>>C/C=C(/F)SC1(Cl)C=N1  38.8 ± 0.6  12.1 ± 0.6
C[C@H](C(F)=S)[C@H]1N=C1Cl>>C[C@H](C(F)=S)[C@H](Cl)C#N  39.0 ± 2.1  -35.8 ± 0.6
C[C@H](C(F)=S)[C@H]1N=C1Cl>>CC(/C=N\[C]Cl)C(F)=S  48.9 ± 0.6  10.9 ± 0.6
C[C@H](C(F)=S)[C@H]1N=C1Cl>>C/C=C(/F)SN1C=C1Cl  56.5 ± 0.6  53.5 ± 0.6
C[C@H](C(F)=S)[C@H]1N=C1Cl>>CC(=C=S)C1N=C1Cl.F  64.7 ± 0.6  19.4 ± 0.6
C[C@H](C(F)=S)[C@H]1N=C1Cl>>CC1=C(F)SN2[C@H](Cl)[C@@H]12  74.6 ± 0.6  -5.3 ± 0.6
CCN(CN)SC(C)C>>C=N.CCNSC(C)C  56.8 ± 0.6  19.5 ± 0.6